Computed reactant, transition state and product (gas phase, no zero-point energy; ±0.5 kcal/mol)

COC1=C2C(=O)C2C(=O)C1 → COC1=CC(=O)C2C(O)=C12 ([1,5] hydrogen shift)

Reactant (Å):
C 0.854 2.029 -1.262
O 1.252 0.661 -1.078
C 0.313 -0.126 -0.591
C -0.953 0.238 -0.212
C -1.196 0.715 1.105
O -1.152 1.576 1.926
C -1.437 -0.763 0.849
C -0.351 -1.807 0.964
O -0.335 -2.773 1.675
C 0.683 -1.501 -0.149
H 1.674 2.508 -1.781
H -0.061 2.065 -1.853
H 0.682 2.497 -0.296
H -2.462 -1.108 0.878
H 0.539 -2.254 -0.926
H 1.714 -1.559 0.194

Transition state (Å), 52 kcal/mol above it:
C 0.601 1.818 -1.797
O 1.117 0.567 -1.310
C 0.313 -0.129 -0.547
C -0.981 0.292 -0.089
C -0.896 0.522 1.267
O 0.123 0.659 2.030
C -1.549 -0.762 0.867
C -0.475 -1.846 0.869
O -0.575 -2.977 1.265
C 0.745 -1.192 0.263
H 1.313 2.158 -2.539
H -0.381 1.665 -2.239
H 0.534 2.531 -0.979
H -2.604 -0.978 0.921
H 1.658 -1.743 0.111
H 0.821 -0.188 1.348

Product (Å), at 17 kcal/mol:
C 0.752 1.585 -1.933
O 1.191 0.306 -1.477
C 0.380 -0.328 -0.627
C -0.700 0.335 0.134
C -0.745 0.503 1.446
O -0.305 1.124 2.522
C -1.349 -0.751 1.030
C -0.468 -1.988 0.788
O -0.641 -3.078 1.283
C 0.508 -1.621 -0.252
H 1.516 1.930 -2.619
H -0.204 1.501 -2.447
H 0.656 2.283 -1.101
H -2.419 -0.915 1.037
H 1.270 -2.295 -0.604
H 0.323 1.807 2.258

Changing bonds at start, saddle and product (Å; atoms numbered as listed): C10-H16 1.09, 1.48, 4.25; O6-H16 4.59, 1.29, 0.96